Easiest reactions found, calculated (electronic energies, gas phase; products apart; ±0.8 kcal/mol)

C/N=C(/CNC(C)=O)COC
- CNC1(COC)CN=C(C)O1: Ea = 32 kcal/mol, ΔE = 2 kcal/mol
- C.C/N=C(/CN=C=O)COC: Ea = 89 kcal/mol, ΔE = 20 kcal/mol